Computed activation energies (gas phase, no zero-point energy; ±0.8 kcal/mol)

reaction, barrier (kcal/mol)
C=C(C)CC(O)(C#N)COC>>C=C(C)C.COCC(=O)C#N,42
C=C(C)CC(O)(C#N)COC>>C=C(C)CN=C=C(O)COC,54
C=C(C)CC(O)(C#N)COC>>C=C(C)/C=C(/C#N)COC.O,74
C=C(C)CC(O)(C#N)COC>>C=C(C)CC(=O)COC.[C-]#[NH+],84
C=C(C)CC(O)(C#N)COC>>C=C(C)CC1(O)COCC1=N,95